Lowest calculated barriers found (gas phase, electronic energies; relative to separate molecules; closed-shell steps only; ±3 kJ/mol)

Reactant: CCC(O)C#N.Cl/C=C/CBr
Product: CCC(O)=C=NC(CCl)CBr
Barrier: 180 kJ/mol
Reaction energy: 20 kJ/mol

Reactant: C#CNCC=N.O=C(O)C1CO1
Product: N=CCN=C=CC(O)(O)C1CO1
Barrier: 102 kJ/mol
Reaction energy: -69 kJ/mol

Reactant: C/C(F)=C\c1ccn[nH]1
Product: CC(F)/C=C1/C=CN=N1
Barrier: 265 kJ/mol
Reaction energy: 107 kJ/mol